Retro-[4+2] cycloaddition, calculated (electronic energies, gas phase; products apart; closed-shell steps only; machine-learned potential, ±0.03 eV)

reaction energy in eV
COC1=COCCC1=S | C=C.COC(=C=S)C=O | 1.78
CC1CC=C=NC1 | C=CC.C=CC#N | -0.69
FCC1CCC=NN1 | C=CCF.C=CN=N | 2.05
CC1=NC2(Br)CCP1C2 | C=C.CC1=PCC(Br)=N1 | 1.70
[SiH3]C1=C=COC=N1 | C#N.O=CC#C[SiH3] | -0.69
C1=CC2(CCC=N2)OCN1 | C=O.N=C/C=C1/CCC=N1 | 1.06